Isomers, calculated energies in kcal/mol (gas phase, no zero-point energy; best shapes found; ±0.4 kcal/mol)

isomer,energy
O=C1OC[SiH2]1,0.0
O=C[SiH2]C=O,17.4
O=C=[SiH]CO,20.0